Computed reactions and their energies (gas phase, electronic energies; ±0.02 eV)

reaction, reaction energy (eV)
C=CC(C)=C=C(C)S -> C/C=C(/C)C1=C(C)S1 | 0.40
C=CC(C)=C=C(C)S -> CC(=S)C1=C(C)C1C | 0.53
C=CC(C)=C=C(C)S -> CC#C/C(C)=C\CS | -0.06
C=CC(C)=C=C(C)S -> C=C/C(C)=C\C(=C)S | -0.48